Easiest reactions found, calculated (electronic energies, gas phase; products apart; machine-learned potential)

reactant: CCOC1=CN(CC)O1
product: CC/N=C/C(=O)OCC
reaction energy: -3.20 ± 0.03 eV
barrier: 0.61 ± 0.03 eV

reactant: CCOC1=CN(CC)O1
product: CC/N=C\C(=O)OCC
reaction energy: -3.11 ± 0.03 eV
barrier: 0.78 ± 0.09 eV

reactant: CCOC1=CN(CC)O1
product: C=C.CCN1CC(=O)O1
reaction energy: -0.67 ± 0.03 eV
barrier: 1.60 ± 0.03 eV

reactant: CCOC1=CN(CC)O1
product: CCC1C(=O)ON1CC
reaction energy: -1.96 ± 0.03 eV
barrier: 1.96 ± 0.09 eV

reactant: CC[C@H]1SN(O)[C@@H]1CC
product: CC/C=C/CC.ON=S
reaction energy: 0.91 ± 0.03 eV
barrier: 2.36 ± 0.09 eV

reactant: CC[C@H]1SN(O)[C@@H]1CC
product: CCC1=NSC1CC.O
reaction energy: -1.22 ± 0.03 eV
barrier: 3.37 ± 0.03 eV